Calculated relative energies of isomers, kcal/mol (gas phase, electronic energies; best shapes found; from a machine-learned potential)

C=C/C=C/C(=C)C  0.0
C=C(C)C1C=CC1  16.1 ± 0.3
C[C@@H]1C[C@H]2C=C[C@@H]12  22.6 ± 0.3
C[C@@]12C[C@H]3C[C@@H]1[C@H]32  27.4 ± 0.3
CC1(C)[C@@H]2C=C[C@@H]21  32.4 ± 0.3

CC(=O)C(C)(C)C(C)=S  0.0
CS/C(C)=C(/C)C(C)=O  5.5 ± 0.6
COC1CSC(C)=C1C  7.6 ± 0.7
CO/C(C)=C(\C)C(C)=S  22.4 ± 0.6
C/C(S)=C(\C)C1(C)CO1  26.4 ± 0.6
C=C(S)/C(C)=C(\C)OC  26.9 ± 0.6

C=C([SiH3])/C=C/C(C)=O  0.0
CC(=O)C1C=C([SiH3])C1  11.6 ± 0.6
C[C@@H]1O[C@H]2C([SiH3])=C[C@@H]12  35.6 ± 0.6

[C-]#[N+]CC(S)CC  0.0
C=N/C=C(/S)CC  0.1 ± 0.5
CCC(=S)/C=N\C  3.3 ± 0.5
CCC1(S)C=NC1  8.0 ± 0.5
CC[C@@]12CN[C@@H]1S2  8.3 ± 0.5